Substituent effects on [R]C1=CC(=O)NC1=O with ozone (addition), calculated (electronic energies, gas phase; relative to separate molecules; lowest routes found)

R = cyano: N#CC1=CC(=O)NC1=O.O=[O+][O-] → N#CC1=CC(=O)N(OOO)C1=O

| R | barrier (kcal/mol) | reaction energy (kcal/mol) |
|---|---|---|
| methyl | 34.6 ± 2.2 | -8.1 ± 0.8 |
| methylsulfinyl | 35.1 ± 2.2 | -7.4 ± 0.9 |
| H | 35.2 ± 2.1 | -7.5 ± 0.7 |
| cyano | 35.7 ± 2.2 | -5.9 ± 0.8 |
| methylthio | 35.8 ± 2.2 | -6.5 ± 0.8 |
| 2-hydroxyethyl | 36.1 ± 2.2 | -8.1 ± 0.9 |